Easiest reactions found, calculated (gas phase, no zero-point energy; products apart; ±2 kJ/mol)

Reactant: CCOC(=S)C(C)C
Product: C=C.CC(C)C(=O)S
Reaction energy: 68 kJ/mol
Barrier: 201 kJ/mol

Reactant: CCOC(=S)C(C)C
Product: CCSC(=O)C(C)C
Reaction energy: -51 kJ/mol
Barrier: 206 kJ/mol

Reactant: CCOC(=S)C(C)C
Product: CCOC(S)=C(C)C
Reaction energy: 66 kJ/mol
Barrier: 269 kJ/mol

Reactant: CCOC(=S)C(C)C
Product: C=C.CC(C)C(O)=S
Reaction energy: 78 kJ/mol
Barrier: 292 kJ/mol

Reactant: CCOC(=S)C(C)C
Product: CC(C)C=S.CC=O
Reaction energy: 97 kJ/mol
Barrier: 299 kJ/mol

Reactant: CCOC(=S)C(C)C
Product: CC(C)=C=S.CCO
Reaction energy: 145 kJ/mol
Barrier: 339 kJ/mol